Computed reactions, easiest found (gas phase, no zero-point energy; reactants and products apart; closed-shell steps only)

CC=C=C(O)F.N/C=C(/Cl)ON
→ C/C=C/[C@@](O)(F)[C@@](Cl)(C=N)ON: Ea = 20.1 ± 0.8 kcal/mol, energy change -49.7 ± 0.8 kcal/mol  (addition)

C/C=C/C(C)=N/OC
→ CON1C(C)=CC1C: Ea = 42.1 ± 0.6 kcal/mol, energy change 24.1 ± 0.6 kcal/mol  (ring closure (ring of 4))
→ C.C=C(/C=C/C)N=O: Ea = 79.4 ± 2.1 kcal/mol, energy change 29.8 ± 0.6 kcal/mol  (loss of methane)

C=C=NC(=O)OC(=O)OC
→ C=C(N=C=O)OC(=O)OC: Ea = 15.5 ± 0.7 kcal/mol, energy change -17.2 ± 0.7 kcal/mol  ([3,3] sigmatropic shift)
→ C=C(N=C=O)OC.O=C=O: Ea = 32.7 ± 0.7 kcal/mol, energy change -26.1 ± 0.7 kcal/mol  (loss of carbon dioxide)
→ C#C/N=C(\O)OC(=O)OC: Ea = 42.0 ± 0.7 kcal/mol, energy change 17.8 ± 0.7 kcal/mol  ([1,5] hydrogen shift)
→ COC(=O)CC#N.O=C=O: Ea = 44.1 ± 0.7 kcal/mol, energy change -41.5 ± 0.7 kcal/mol  (loss of carbon dioxide)
→ C#CN=C=O.COC(=O)O: Ea = 58.4 ± 0.7 kcal/mol, energy change 16.4 ± 0.7 kcal/mol
→ C=C=NC(=O)OC.O=C=O: Ea = 71.5 ± 0.7 kcal/mol, energy change -15.2 ± 0.7 kcal/mol  (loss of carbon dioxide)
→ C#CNC(=O)OC(=O)OC: Ea = 83.9 ± 0.7 kcal/mol, energy change 6.6 ± 0.7 kcal/mol

C=C(N=C=O)C1(C)CC1
→ C=C1CCC1(C)N=C=O: Ea = 83.2 ± 0.7 kcal/mol, energy change 0.1 ± 0.6 kcal/mol
→ CC1(N=C=O)CC12CC2: Ea = 83.6 ± 2.1 kcal/mol, energy change 16.6 ± 0.6 kcal/mol
→ C=C/C(C)=C(\C)N=C=O: Ea = 86.3 ± 2.1 kcal/mol, energy change -10.5 ± 0.6 kcal/mol
→ C=C1CC1.C=C=NC=O: Ea = 92.2 ± 0.7 kcal/mol, energy change 65.8 ± 0.6 kcal/mol

NNCC1(N)CC1
→ N.N=CC1(N)CC1: Ea = 74.0 ± 0.6 kcal/mol, energy change -15.1 ± 0.5 kcal/mol  (loss of ammonia)
→ NNCC1([NH3+])[CH-]C1: Ea = 76.7 ± 0.5 kcal/mol, energy change 75.2 ± 0.5 kcal/mol  ([1,3] hydrogen shift)
→ CCC(=N)CNN: Ea = 86.8 ± 0.5 kcal/mol, energy change -11.9 ± 0.5 kcal/mol

CCC(=N)OC(C)=O
→ CC(=O)O.CCC#N: Ea = 22.0 ± 0.6 kcal/mol, energy change 0.3 ± 0.6 kcal/mol  (loss of acetic acid)
→ CC(=O)O.CC=C=N: Ea = 47.2 ± 0.6 kcal/mol, energy change 27.7 ± 0.6 kcal/mol  (loss of acetic acid)
→ C=C=O.CCC(N)=O: Ea = 62.2 ± 0.6 kcal/mol, energy change 18.2 ± 0.6 kcal/mol  (loss of ketene)
→ C/C=C(/N)OC(C)=O: Ea = 69.6 ± 0.6 kcal/mol, energy change 6.8 ± 0.6 kcal/mol  ([1,3] hydrogen shift)

N[C@@]12[NH2+][BH2-][C@@]13CSN3CO2
→ NC1(N)OC[N+]2=C1[BH2-]CS2: Ea = 32.8 ± 0.7 kcal/mol, energy change -6.9 ± 0.7 kcal/mol
→ N=C1[NH2+][BH2-]C12CSN2CO: Ea = 62.5 ± 0.7 kcal/mol, energy change 14.8 ± 0.7 kcal/mol
→ [NH3+][C@@]12N[BH2-][C@@]13CSN3CO2: Ea = 67.7 ± 0.7 kcal/mol, energy change 29.9 ± 0.7 kcal/mol  ([1,3] hydrogen shift)
→ BN[C@@]1(N)OCN2SC[C@@H]21: Ea = 73.7 ± 0.7 kcal/mol, energy change -16.2 ± 0.7 kcal/mol

C/C(CNN)=N\C=O
→ C=C(CNN)/N=C\O: Ea = 32.0 ± 0.6 kcal/mol, energy change 7.5 ± 0.6 kcal/mol  ([1,5] hydrogen shift)
→ C=C(C)NC=O.N=N: Ea = 47.4 ± 0.6 kcal/mol, energy change 12.0 ± 0.6 kcal/mol
→ C/C(C=N)=N\C=O.N: Ea = 61.6 ± 0.6 kcal/mol, energy change -11.7 ± 0.6 kcal/mol  (loss of ammonia)
→ NNCC1COC=N1: Ea = 69.3 ± 0.6 kcal/mol, energy change 3.8 ± 0.6 kcal/mol